Retro-[2+2] cycloaddition, calculated (gas phase, no zero-point energy; closed-shell steps only; machine-learned potential)

(barrier; kcal/mol)
C[C@@H]1O[C@@H](N)S1 | CC=O.NC=S | 28 ± 1
CC[C@@H](C)N1C[C@H](C)O1 | C=NC(C)CC.CC=O | 37 ± 2
CO[C@@H](C#N)[C@H]1C=NO1 | C#N.COC(C#N)C=O | 39 ± 2
C=C(C)[C@@H]1NN2C[C@H]12 | C1=NC1.C=C(C)C=N | 40 ± 2
NC1(CO)COC1=S | C=C(N)CO.O=C=S | 40 ± 1
C[C@@]12CC(=O)N=N[C@@H]1CO2 | C=O.CC1=CN=NC(=O)C1 | 47 ± 1
NN1[C@@H](Br)O[C@@]1(Br)C(F)(F)Br | N/N=C(\Br)C(F)(F)Br.O=CBr | 47 ± 1
O=C(Cl)C1COC1 | C=CC(=O)Cl.C=O | 48 ± 1
O=C(F)C1(CS)COC1 | C=C(CS)C(=O)F.C=O | 50 ± 1
O=C[C@@]1([C@H](O)F)CCS1 | C=C.O=CC(=S)C(O)F | 63 ± 1